Lowest calculated barriers found (gas phase, no zero-point energy; products apart; from a machine-learned potential)

Start: C[C@@H]1CC[C@]12OC(=S)C2=N
- CC1CCC1=C=N.O=C=S: Ea = 162 ± 3 kJ/mol, ΔE -18 ± 3 kJ/mol
- CC1OC(=S)C(=N)C12CC2: Ea = 175 ± 3 kJ/mol, ΔE -69 ± 3 kJ/mol
- CC1CCC1=O.N=C=C=S: Ea = 264 ± 3 kJ/mol, ΔE +174 ± 9 kJ/mol
- CC1CCC(=S)C(=N)C1=O: Ea = 305 ± 9 kJ/mol, ΔE -108 ± 3 kJ/mol

Start: C[C@@H]1S[C@]1(C#N)OCO
- C/C(S)=C(/C#N)OCO: Ea = 205 ± 9 kJ/mol, ΔE -1 ± 3 kJ/mol
- CC(SCO)C(=O)C#N: Ea = 213 ± 3 kJ/mol, ΔE -39 ± 3 kJ/mol
- CC(=S)C(C#N)OCO: Ea = 215 ± 3 kJ/mol, ΔE +9 ± 3 kJ/mol
- C=O.C[C@@H]1S[C@@]1(O)C#N: Ea = 221 ± 3 kJ/mol, ΔE +71 ± 3 kJ/mol
- C=CC(S)(C#N)OCO: Ea = 260 ± 3 kJ/mol, ΔE +37 ± 3 kJ/mol
- CC1SC1=C=N.O=CO: Ea = 271 ± 3 kJ/mol, ΔE +96 ± 3 kJ/mol
- C[C@@H]1S[C@]12OCOC2=N: Ea = 277 ± 3 kJ/mol, ΔE -25 ± 3 kJ/mol
- CC(C#N)C(=S)OCO: Ea = 295 ± 9 kJ/mol, ΔE -55 ± 3 kJ/mol